Lowest calculated barriers found (electronic energies, gas phase; products apart, ions in contact; closed-shell steps only; ±0.7 kcal/mol)

{"reactant": "C[C@@H](Br)N1CNNC[C@@H]1C", "reactions_kcal_mol": [{"product": "Br.C=CN1CNNCC1C", "barrier": 28.7, "reaction_energy": 21.5, "type": "loss of hydrogen bromide"}, {"product": "C=C[NH+]1CNNCC1C.[Br-]", "barrier": 78.9, "reaction_energy": 36.0, "type": "loss of bromide"}, {"product": "CC(Br)[NH+]1CNN[CH-]C1C", "barrier": 84.6, "reaction_energy": 81.3, "type": "hydrogen shift"}, {"product": "C=CCNNCNC(C)Br", "barrier": 89.8, "reaction_energy": 16.2}]}

* * *

{"reactant": "CC[C@@H]([C@@H](C)O)N(C)N", "reactions_kcal_mol": [{"product": "CC/C(=N/C)C(C)O.N", "barrier": 77.5, "reaction_energy": -9.7, "type": "loss of ammonia"}, {"product": "CC=O.CCCN(C)N", "barrier": 98.3, "reaction_energy": 14.6, "type": "loss of acetaldehyde"}]}

* * *

{"reactant": "CC(C)C(=C=CBr)ON", "reactions_kcal_mol": [{"product": "Br.C#CC(ON)=C(C)C", "barrier": 37.0, "reaction_energy": 17.9, "type": "loss of hydrogen bromide"}, {"product": "C#CC(=O)C(C)C.NBr", "barrier": 42.0, "reaction_energy": -7.5}, {"product": "CC(C)C#CCBr.N=O", "barrier": 49.5, "reaction_energy": 25.4}]}

* * *

{"reactant": "CC[C@@H]1CO[C@](C)(C(C)=O)O1", "reactions_kcal_mol": [{"product": "CCC(C=O)O/C(C)=C(/C)O", "barrier": 64.9, "reaction_energy": 15.1}, {"product": "C[C@H]1[C@@H]2CO[C@@](C)(O2)[C@]1(C)O", "barrier": 79.9, "reaction_energy": -5.2}]}